Easiest reactions found, calculated (gas phase, no zero-point energy; ±0.03 eV)

reactant: CC#CC1(C)NCCCO1
product: CC=C=C(C)NCCC=O
barrier: 2.16 eV
reaction energy: +0.12 eV

reactant: CC#CC1(C)NCCCO1
product: C=C=C=C(C)OCCCN
barrier: 2.65 eV
reaction energy: +1.03 eV

reactant: CC#CC1(C)NCCCO1
product: C=CCNC(C)(O)C#CC
barrier: 3.69 eV
reaction energy: +0.62 eV